Computed activation energies (electronic energies, gas phase; relative to separate molecules; from a machine-learned potential)

Start: C/C=C\Br.C=[N+](C)[O-]
- C[C@@H]1ON(C)C[C@@H]1Br: Ea = 12.8 ± 0.6 kcal/mol  ([3+2] cycloaddition)
- C/C=C\ON(C)CBr: Ea = 41.3 ± 0.6 kcal/mol
- C=CC(Br)CN(C)O: Ea = 42.3 ± 0.6 kcal/mol  (addition)
- C/C=C/ON(C)CBr: Ea = 45.0 ± 0.6 kcal/mol
- C=NC.C[C@@H]1O[C@@H]1Br: Ea = 46.5 ± 2.1 kcal/mol
Start: C=C(C)[Si](C)(C)C.C=[N+](C)[O-]
- CN1CCC(C)([Si](C)(C)C)O1: Ea = 10.6 ± 0.8 kcal/mol  ([3+2] cycloaddition)
- CN1CC(C)([Si](C)(C)C)CO1: Ea = 14.3 ± 0.8 kcal/mol  ([3+2] cycloaddition)
- C=C(C)[Si](C)(C)CCN(C)O: Ea = 42.0 ± 0.8 kcal/mol  (addition)
- C=C(C)[Si](C)(C)ON(C)CC: Ea = 47.3 ± 0.8 kcal/mol
Start: C=C(C)c1ccncc1.C=[N+](C)[O-]
- CN1CC(C)(c2ccncc2)CO1: Ea = 15.1 ± 0.9 kcal/mol  ([3+2] cycloaddition)
Start: C/C=C/COC.O=[O+][O-]
- COC[C@@H]1OOO[C@H]1C: Ea = 3.0 ± 0.4 kcal/mol  ([3+2] cycloaddition)
- C/C=C/C(OC)OOO: Ea = 16.7 ± 2.0 kcal/mol  (addition)
Start: C/C=C/c1ccncc1.O=[O+][O-]
- C[C@@H]1OOO[C@H]1c1ccncc1: Ea = 3.0 ± 0.8 kcal/mol  ([3+2] cycloaddition)
- C/C=C/[C@@]12C=CN=C[C@@H]1OOO2: Ea = 13.4 ± 0.8 kcal/mol  ([3+2] cycloaddition)
- C/C=C/c1ccnc(OOO)c1: Ea = 28.5 ± 2.2 kcal/mol  (addition)
- C/C=C(\OOO)c1ccncc1: Ea = 29.4 ± 2.2 kcal/mol  (addition)
- C/C(=C/c1ccncc1)OOO: Ea = 29.8 ± 2.2 kcal/mol  (addition)
Start: C/C=C/CCl.O=[O+][O-]
- C[C@@H]1OOO[C@H]1CCl: Ea = 3.7 ± 1.4 kcal/mol  ([3+2] cycloaddition)
Start: C/C=C/c1cccs1.O=[O+][O-]
- C[C@@H]1OOO[C@H]1c1cccs1: Ea = 0.2 ± 0.8 kcal/mol  ([3+2] cycloaddition)
- C/C=C/C1=C[C@@H]2OOO[C@@H]2S1: Ea = 6.9 ± 0.8 kcal/mol  ([3+2] cycloaddition)
Start: C=C(C)c1ccc(Cl)cc1.O=[O+][O-]
- CC1(c2ccc(Cl)cc2)COOO1: Ea = 1.3 ± 0.9 kcal/mol  ([3+2] cycloaddition)
- C=C(C)[C@@]12C=CC(Cl)=C[C@@H]1OOO2: Ea = 12.3 ± 0.9 kcal/mol  (cycloaddition)
- C=C(COOO)c1ccc(Cl)cc1: Ea = 23.1 ± 2.2 kcal/mol  (addition)
- C/C(=C\OOO)c1ccc(Cl)cc1: Ea = 33.0 ± 2.2 kcal/mol  (addition)
Start: C=C(C)c1ccc(F)cc1.O=[O+][O-]
- C=C(C)[C@@]12C=CC(F)=C[C@@H]1OOO2: Ea = 11.7 ± 0.9 kcal/mol  (cycloaddition)
- C=C(C)C1=C[C@@H]2OOO[C@]2(F)C=C1: Ea = 12.4 ± 0.9 kcal/mol  ([3+2] cycloaddition)
- C=C(C)c1ccc(F)cc1OOO: Ea = 33.6 ± 2.2 kcal/mol  (addition)
- C=C(C)c1ccc(F)c(OOO)c1: Ea = 36.9 ± 2.2 kcal/mol  (addition)
Start: C=C(C)c1ccc(OC)cc1.O=[O+][O-]
- COc1ccc(C2(C)COOO2)cc1: Ea = 0.8 ± 0.6 kcal/mol  ([3+2] cycloaddition)
- C=C(C)C1=C[C@@H]2OOO[C@]2(OC)C=C1: Ea = 10.3 ± 0.6 kcal/mol  ([3+2] cycloaddition)
- C=C(C)C1=CC=C(OC)[C@@H]2OOO[C@H]12: Ea = 13.4 ± 0.6 kcal/mol  (cycloaddition)
- C=C(C)c1ccc(OC)c(OOO)c1: Ea = 33.4 ± 2.1 kcal/mol  (addition)
Start: C/C=C/OC(F)(F)F.O=[O+][O-]
- C[C@@H]1OOO[C@H]1OC(F)(F)F: Ea = 5.0 ± 1.3 kcal/mol  ([3+2] cycloaddition)
Start: C=C(C)CC#N.O=[O+][O-]
- CC1(CC#N)COOO1: Ea = 4.1 ± 0.7 kcal/mol  ([3+2] cycloaddition)
- C=C(C)CC1=NOOO1: Ea = 19.1 ± 0.6 kcal/mol  ([3+2] cycloaddition)